Lowest calculated barriers found (electronic energies, gas phase; products apart; ±3 kJ/mol)

CC(CS)C(C)(C)N1COC1

| product | barrier (kJ/mol) | reaction energy (kJ/mol) |
|---|---|---|
| C=NC(C)(C)C(C)CS.C=O | 168 | 12 |
| C=S.CCC(C)(C)N1COC1 | 339 | 106 |
| C=C(C)N1COC1.CCCS | 390 | 72 |